Calculated reactions, lowest barriers found (gas phase, no zero-point energy; products apart; closed-shell steps only)

product, reaction energy, barrier (eV)

Start: C[C@@H]1CN[C@@]1(P)Cl
CC1CN=C1P.Cl	+0.67 ± 0.02	0.80 ± 0.02
CC1=C(P)NC1.Cl	+0.96 ± 0.02	1.29 ± 0.02
CC(CN)C(=P)Cl	-0.24 ± 0.02	1.96 ± 0.02

Start: C=C(CF)C(C)C(=C)NC
C/N=C1\C[C@@](C)(CF)[C@@H]1C	-0.11 ± 0.03	2.52 ± 0.09

Start: C=CSCN=C=CC
C=N/C(=C\C)CC=S	-0.47 ± 0.02	1.01 ± 0.03
C=N/C(=C/C)CC=S	-0.45 ± 0.02	1.04 ± 0.02
C=C=S.C=N/C=C\C	+0.59 ± 0.02	1.97 ± 0.02
C=CSCC(C)C#N	-1.45 ± 0.02	1.98 ± 0.09